Loss of formaldehyde, calculated reaction energy and barrier (electronic energies, gas phase; products apart; closed-shell steps only; ±0.6 kcal/mol)

reaction energy, barrier in kcal/mol
CN(C=O)CCCO>>C=O.CCN(C)C=O  +19  95
CN(C=O)CC#N>>C=NCC#N.C=O  +41  89
O=CN(CO)CC(F)F>>C=O.OC/N=C\C(F)F  +47  99
N#CCN(C=O)COC(F)(F)F>>C=O.N#C/C=N/COC(F)(F)F  +41  95
N#CCN(C=O)CO>>C=O.N#CCNC=O  +19  60
CN(C)CN(C)C=O>>C/N=C\N(C)C.C=O  +39  83